Calculated reactions, lowest barriers found (gas phase, electronic energies; products apart; ±0.4 kcal/mol)

reaction, barrier, reaction energy (kcal/mol)
CC/C=C(C)/C(=C\O)CCO>>CCC/C(C)=C(\C=O)CCO  25.8  -10.4
CC/C=C(C)/C(=C\O)CCO>>C=C(CO)/C(C)=C/CC.C=O  50.1  23.3
CC/C=C(C)/C(=C\O)CCO>>C.CCC=C=C(C=O)CCO  74.6  18.2